Easiest reactions found, calculated (gas phase, no zero-point energy; products apart, ions in contact; from a machine-learned potential, ±0.03 eV)

C=CC(Cl)(NCN)ON

| product | barrier (eV) | reaction energy (eV) | kind |
|---|---|---|---|
| C=C/C(=[NH+]\CN)ON.[Cl-] | 0.59 | -0.20 | dissociation |
| C=C=C(NCN)ON.Cl | 1.37 | +1.49 | loss of hydrogen chloride |
| C/C=C(\N=C/N)ON.Cl | 2.33 | +0.11 | loss of hydrogen chloride |
| C=CC(Cl)(N=C)ON.N | 2.39 | +0.74 | loss of ammonia |
| C=CC(N)(Cl)ON.C=N | 2.80 | +0.74 |  |